C=CC1CO1 with 10 partners: lowest calculated barriers found (gas phase, no zero-point energy; relative to separate molecules; closed-shell steps only; from a machine-learned potential)

vinyl alcohol: C[C@@H](CC=O)[C@@H]1CO1, barrier 27.5 ± 0.3 kcal/mol, ΔE -32.4 ± 0.3 kcal/mol
hydrogen bromide: C=CC(Br)CO, barrier 17.9 ± 0.4 kcal/mol, ΔE -32.6 ± 0.5 kcal/mol
hydrogen fluoride: C=CC(F)CO, barrier 34.5 ± 0.4 kcal/mol, ΔE -24.6 ± 0.4 kcal/mol
hydrazine: C=CC(CO)NN, barrier 47.4 ± 0.5 kcal/mol, ΔE -31.9 ± 0.5 kcal/mol
acetic acid: CC(=O)O[C@@H](C)[C@H]1CO1, barrier 33.8 ± 0.4 kcal/mol, ΔE -17.6 ± 0.4 kcal/mol
1,3-butadiene: C1=CC[C@@H]([C@H]2CO2)CC1, barrier 22.7 ± 0.4 kcal/mol, ΔE -43.9 ± 0.4 kcal/mol
phenol: C[C@@H]([C@H]1CO1)[C@H]1C=CC=CC1=O, barrier 33.4 ± 0.5 kcal/mol, ΔE -6.9 ± 0.5 kcal/mol
methyl hydroperoxide: COO[C@@H](C)[C@@H]1CO1, barrier 44.9 ± 0.3 kcal/mol, ΔE -20.7 ± 0.3 kcal/mol
trimethylphosphine: CP(C)CCCC1CO1, barrier 90.4 ± 0.7 kcal/mol, ΔE -22.2 ± 0.6 kcal/mol
2-methoxybutadiene: COC1=CC[C@@H]([C@H]2CO2)CC1, barrier 25.1 ± 0.4 kcal/mol, ΔE -43.8 ± 0.4 kcal/mol